Calculated reactions (gas phase, no zero-point energy; relative to separate molecules; machine-learned potential, ±0.7 kcal/mol)

# CC1=N[C@](C)(N)C[C@@H](F)N1
  CC1=N[C@](C)([NH3+])C[C@@H](F)[N-]1   Ea = 40.7 kcal/mol  ([1,5] hydrogen shift)
  CC1=NC(C)(N)CC=N1.F   Ea = 46.9 kcal/mol  (loss of hydrogen fluoride)
  CC1=NC(C)(N)C=CN1.F   Ea = 49.4 kcal/mol  (loss of hydrogen fluoride)
  CC(=N)CC(F)NC(C)=N   Ea = 57.5 kcal/mol
  CC1=CC(F)NC(C)=N1.N   Ea = 63.1 kcal/mol  (loss of ammonia)
  C=C/N=C(C)\N=C(\C)N.F   Ea = 67.2 kcal/mol  (loss of hydrogen fluoride)
  C=C1N=C(C)CC(F)N1.N   Ea = 72.1 kcal/mol  (loss of ammonia)
  C=C(N)CC(F)NC(C)=N   Ea = 74.3 kcal/mol
  C.CC1=NC(F)CC(N)=N1   Ea = 74.9 kcal/mol  (loss of methane)

# C=CNCS.CP(C)OC=N
  CP(C)OC(N)C/C=N/CS   Ea = 33.2 kcal/mol  (addition)